Calculated reactions, lowest barriers found (gas phase, no zero-point energy; products apart; machine-learned potential)

reaction, reaction energy, barrier (kJ/mol)
FC#C[C@H]1C[C@H]1CCl -> FC=C=CC/C=C/Cl | -71 ± 2 | 150 ± 2
FC#C[C@H]1C[C@H]1CCl -> C=CCC=C=C(F)Cl | -62 ± 2 | 185 ± 2
FC#C[C@H]1C[C@H]1CCl -> F[C]C1=CC(CCl)C1 | 99 ± 2 | 251 ± 2
FC#C[C@H]1C[C@H]1CCl -> C=C1CC1C#CF.Cl | 126 ± 2 | 300 ± 3
FC#C[C@H]1C[C@H]1CCl -> F/C=C1/[C@H]2[C@@H](CCl)[C@@H]12 | -10 ± 2 | 376 ± 2
O=C1CC1=C(F)F -> FC(F)=C=C1CO1 | 82 ± 2 | 217 ± 9
O=C1CC1=C(F)F -> O=C=CC=C(F)F | -126 ± 2 | 261 ± 2
O=C1CC1=C(F)F -> O=CC=C=C(F)F | -28 ± 2 | 289 ± 2